Loss of hydrogen cyanide, calculated reaction energy and barrier (gas phase, electronic energies; products apart, ions in contact; closed-shell steps only; from a machine-learned potential)

reaction energy, barrier in kJ/mol
C=NC(C#COCC)C=O → C#N.CCOC=C=CC=O: -43 ± 3, 167 ± 3
N=CC(O)Br → C#N.OCBr: 56 ± 1, 446 ± 2
CCC(=O)CN(C)C#N → C#N.C=NCC(=O)CC: 79 ± 3, 369 ± 9
C=NC(C#CC)CS → C#N.CC=C=CCS: 15 ± 2, 190 ± 2
N#CC(O)/C=C\[O-] → C#N.O=C/C=C/[O-]: -30 ± 2, 112 ± 2
C=C[C@H](C=N)[C@@H](C)CCC → C#N.C=CCC(C)CCC: 34 ± 3, 408 ± 3
C=NC#N → C#N.[C-]#[NH+]: 69 ± 1, 467 ± 8
C=NSN(CF)OCCC → C#N.CCCON(S)CF: 5 ± 3, 218 ± 3
C=NC(=O)C(CC)C(=C)O → C#N.C=C(O)C(C=O)CC: 63 ± 3, 337 ± 3
C=NC1(C#CC)NC=CO1 → C#N.CC=C=C1NC=CO1: 17 ± 3, 163 ± 3